[1,3] hydrogen shift, calculated barrier and reaction energy (electronic energies, gas phase; closed-shell steps only)

(barrier, reaction energy; kJ/mol)
NCCC(=O)S → NCCC(O)=S: 133 ± 2, 14 ± 2
CC(=O)CC#N → C/C(O)=C/C#N: 269 ± 2, 9 ± 2
CC[SiH](C)C(=O)CF → CC[SiH](C)/C(O)=C\F: 280 ± 2, 30 ± 2
O=CCC(F)(F)F → O/C=C/C(F)(F)F: 281 ± 2, 28 ± 2
CC(C)CC=O → CC(C)/C=C/O: 295 ± 1, 38 ± 1
CC(ON)C(=O)C(O)O → C/C(ON)=C(\O)C(O)O: 326 ± 3, 41 ± 3